Easiest reactions found, calculated (electronic energies, gas phase; products apart; closed-shell steps only; machine-learned potential)

Start: C/C(C=O)=C/CCN
1. C=CC(C)C=O.C=N; activation energy 210 ± 2 kJ/mol, ΔE = 110 ± 2 kJ/mol
2. C=C/C(C)=C\OCN; activation energy 237 ± 2 kJ/mol, ΔE = 45 ± 2 kJ/mol  ([1,5] shift of a group)
3. CC1=CC[C@@H](N)[C@H]1O; activation energy 334 ± 2 kJ/mol, ΔE = -44 ± 2 kJ/mol
4. C/C=C(/C)C=O.C=N; activation energy 425 ± 3 kJ/mol, ΔE = 87 ± 2 kJ/mol

---

Start: CNCC#CP(N)OC(=O)O
1. CNCC#CP=N.O=C(O)O; activation energy 139 ± 3 kJ/mol, ΔE = 165 ± 3 kJ/mol
2. CNCC(=C=PN)OC(=O)O; activation energy 159 ± 3 kJ/mol, ΔE = 93 ± 3 kJ/mol  ([3,3] sigmatropic shift)

---

Start: C1O[Si]12CS2
1. [CH-]1[SH+][Si]12CO2; activation energy 295 ± 2 kJ/mol, ΔE = 209 ± 1 kJ/mol  ([1,2] hydrogen shift)

---

Start: CC1=C(C=O)[C@@H]2C[C@@H]2N1C
1. C[C-]1C(C=O)=CCC=[N+]1C; activation energy 66 ± 3 kJ/mol, ΔE = 60 ± 3 kJ/mol  (ring opening)

---

Start: S=NC1COCS1
1. S=COC/C=N\S; activation energy 102 ± 9 kJ/mol, ΔE = -54 ± 9 kJ/mol
2. C1=NSSCOC1; activation energy 137 ± 9 kJ/mol, ΔE = -90 ± 9 kJ/mol  ([1,3] shift of a group)
3. [S-]/[NH+]=C1/COCS1; activation energy 157 ± 9 kJ/mol, ΔE = -68 ± 9 kJ/mol  ([1,2] hydrogen shift)
4. [S-]NC1C=[O+]CS1; activation energy 178 ± 9 kJ/mol, ΔE = 76 ± 9 kJ/mol  ([1,3] hydrogen shift)
5. S/N=C1\COCS1; activation energy 212 ± 9 kJ/mol, ΔE = -89 ± 9 kJ/mol  ([1,3] hydrogen shift)
6. C=C(N=S)SCO; activation energy 254 ± 9 kJ/mol, ΔE = 13 ± 9 kJ/mol

---

Start: C/C(N)=C1\[C@@H](C)[C@@]1(F)Cl
1. CC(=N)C1=C(Cl)C1C.F; activation energy 176 ± 3 kJ/mol, ΔE = 98 ± 3 kJ/mol  (loss of hydrogen fluoride)

---

Start: C=C(Cl)C1=CCC1
1. C=CC(=C)C(=C)Cl; activation energy 153 ± 2 kJ/mol, ΔE = -17 ± 2 kJ/mol  (ring opening)
2. ClC1=C2CCC2C1; activation energy 235 ± 2 kJ/mol, ΔE = 124 ± 2 kJ/mol  (ring closure (ring of 4))
3. C=C=C1C=CC1.Cl; activation energy 286 ± 2 kJ/mol, ΔE = 145 ± 2 kJ/mol  (loss of hydrogen chloride)
4. C#CC1=CCC1.Cl; activation energy 288 ± 2 kJ/mol, ΔE = 136 ± 2 kJ/mol  (loss of hydrogen chloride)
5. C/C(Cl)=C1/C=CC1; activation energy 330 ± 2 kJ/mol, ΔE = 4 ± 2 kJ/mol  ([1,5] hydrogen shift)

---

Start: O[C@@]1(Cl)CC2=CN[C@H]21
1. N=CC1=CC(O)(Cl)C1; activation energy 104 ± 2 kJ/mol, ΔE = -148 ± 2 kJ/mol  (ring opening)
2. O=C(Cl)CC1=C[NH2+][CH-]1; activation energy 142 ± 2 kJ/mol, ΔE = 29 ± 3 kJ/mol
3. O=C(Cl)CC1=CNC1; activation energy 152 ± 3 kJ/mol, ΔE = -164 ± 2 kJ/mol
4. Cl.O=C1CC2=CNC12; activation energy 153 ± 2 kJ/mol, ΔE = 57 ± 2 kJ/mol  (loss of hydrogen chloride)

---

Start: C=CC(S)O/C=C\C(F)F
1. O=CC(C/C=C/S)C(F)F; activation energy 118 ± 3 kJ/mol, ΔE = -75 ± 3 kJ/mol  ([3,3] sigmatropic shift)
2. O=CC(C/C=C\S)C(F)F; activation energy 120 ± 3 kJ/mol, ΔE = -75 ± 3 kJ/mol  ([3,3] sigmatropic shift)
3. C=CC=S.O=CCC(F)F; activation energy 148 ± 3 kJ/mol, ΔE = 8 ± 3 kJ/mol

---

Start: C=CC(N)O/C=C/C=O
1. N/C=C/CC(C=O)C=O; activation energy 101 ± 3 kJ/mol, ΔE = -35 ± 3 kJ/mol  ([3,3] sigmatropic shift)
2. C=CC=N.O=CCC=O; activation energy 125 ± 3 kJ/mol, ΔE = 51 ± 3 kJ/mol
3. C=CC=N.O=C/C=C/O; activation energy 184 ± 3 kJ/mol, ΔE = 51 ± 3 kJ/mol
4. C=C=CN.O=CCC=O; activation energy 204 ± 3 kJ/mol, ΔE = 128 ± 3 kJ/mol
5. C=[C-]C([NH3+])O/C=C/C=O; activation energy 329 ± 3 kJ/mol, ΔE = 310 ± 3 kJ/mol  ([1,3] hydrogen shift)
6. N[C@@H]1C=C[C@H](CC=O)O1; activation energy 355 ± 3 kJ/mol, ΔE = -58 ± 3 kJ/mol

---

Start: COC1CC=CON1C
1. C/N=C/OC.C=CC=O; activation energy 107 ± 3 kJ/mol, ΔE = -74 ± 3 kJ/mol  (retro-[4+2] cycloaddition)
2. C=NC(CCC=O)OC; activation energy 150 ± 3 kJ/mol, ΔE = -129 ± 3 kJ/mol

---

Start: CC/N=C(\Br)NOCC
1. Br.CCN=C=NOCC; activation energy 118 ± 3 kJ/mol, ΔE = 101 ± 3 kJ/mol  (loss of hydrogen bromide)
2. CC=O.CCNC(=N)Br; activation energy 157 ± 3 kJ/mol, ΔE = -137 ± 3 kJ/mol  (loss of acetaldehyde)
3. CCN/C(Br)=N/OCC; activation energy 189 ± 3 kJ/mol, ΔE = -18 ± 3 kJ/mol  ([1,3] hydrogen shift)
4. CC/N=C(\Br)[NH+]([O-])CC; activation energy 267 ± 9 kJ/mol, ΔE = 94 ± 3 kJ/mol  ([1,2] shift of a group)
5. C=C.CCONC(=N)Br; activation energy 331 ± 3 kJ/mol, ΔE = 94 ± 3 kJ/mol  (loss of ethylene)